Computed reactions and their energies (electronic energies, gas phase; products apart; closed-shell steps only; ±3 kJ/mol)

reaction, reaction energy (kJ/mol)
C[C@]1(CF)C=C[C@@H](F)O1>>C=C(/C=C\C(O)F)CF  64
C[C@]1(CF)C=C[C@@H](F)O1>>CC(/C=C\C(O)F)=C\F  53
C[C@]1(CF)C=C[C@@H](F)O1>>CC(/C=C/F)C(=O)CF  43
C[C@]1(CF)C=C[C@@H](F)O1>>C/C(=C/[C@H]1O[C@@H]1F)CF  122
C[C@]1(CF)C=C[C@@H](F)O1>>C.FCc1ccc(F)o1  69
CNO[C@H](SC)[C@H](C)CN>>C=N.CS[C@@H](O)[C@H](C)CN  -68
CNO[C@H](SC)[C@H](C)CN>>CNO.CS/C=C(/C)CN  74